Calculated barriers (gas phase, electronic energies; relative to separate molecules; closed-shell steps only)

From C=CCCC(=O)O.F
1. C=CCCC(O)(O)F; barrier 143 ± 2 kJ/mol
2. C=CCCC(=O)F.O; barrier 161 ± 2 kJ/mol
3. CC(F)CCC(=O)O; barrier 176 ± 2 kJ/mol
4. O=C(O)CCCCF; barrier 210 ± 2 kJ/mol
5. OC1(O)CCC1CF; barrier 225 ± 2 kJ/mol
From CC[C@H](CO)[C@H](N)CC
1. C=C(CC)C(N)CC.O; barrier 317 ± 3 kJ/mol
2. C=O.CCCC(N)CC; barrier 401 ± 3 kJ/mol
3. CC.CCC(C=N)CO; barrier 423 ± 3 kJ/mol
4. CC[C@H](CO)[C@@H](C)CN; barrier 511 ± 3 kJ/mol
From CC(=O)[C@H](C)[C@@H](N)SC#CCl
1. CC(=O)C(C)C=N.S=C=CCl; barrier 105 ± 3 kJ/mol
2. CC(=O)/C(C)=C/N.S=C=CCl; barrier 133 ± 3 kJ/mol
From OC/C=C\F
1. C=CC(O)F; barrier 293 ± 2 kJ/mol
2. C=C=CF.O; barrier 319 ± 1 kJ/mol
3. C=CF.C=O; barrier 323 ± 2 kJ/mol
4. FCC1CO1; barrier 332 ± 2 kJ/mol
5. C1=COC1.F; barrier 335 ± 2 kJ/mol
6. O=C/C=C\F.[H][H]; barrier 392 ± 2 kJ/mol
7. FC1CCO1; barrier 394 ± 1 kJ/mol
8. C=C1CO1.F; barrier 395 ± 1 kJ/mol
9. C=C(F)CO; barrier 462 ± 2 kJ/mol
From O=C(O)CC(F)F.c1c[nH]cn1
1. C1=NC=NC1.O=C(O)CC(F)F; barrier 146 ± 4 kJ/mol
2. O[C@]1(CC(F)F)O[C@H]2C=N[C@@H]1N2; barrier 175 ± 4 kJ/mol
3. OC(O)(CC(F)F)C1C=NC=N1; barrier 194 ± 4 kJ/mol
4. O/C(=C\C(F)F)OC1CN=CN1; barrier 214 ± 4 kJ/mol
From C=CC=C.O=C(O)CF
1. C=CC(C)O/C(O)=C\F; barrier 202 ± 3 kJ/mol
2. C=CC(C)OC(=O)CF; barrier 204 ± 3 kJ/mol
3. C/C=C\CC(F)C(=O)O; barrier 212 ± 9 kJ/mol
4. C=CCCOC(=O)CF; barrier 232 ± 3 kJ/mol
5. C=C[C@H]1C[C@@](O)(CF)O1; barrier 246 ± 3 kJ/mol
From C=[N+](C)[O-].O=C(O)CCCl
1. CN(O)COC(=O)CCCl; barrier -14 ± 3 kJ/mol
2. CN1COC(O)(CCCl)O1; barrier 75 ± 3 kJ/mol
3. C=[N+](C)OCCC(=O)O.[Cl-]; barrier 129 ± 3 kJ/mol
4. CN(O)CC(Cl)CC(=O)O; barrier 177 ± 3 kJ/mol
5. CN(CCl)OCCC(=O)O; barrier 236 ± 3 kJ/mol
6. C=NO.COC(=O)CCCl; barrier 261 ± 3 kJ/mol
7. C=[N+](C)OC(=O)CCCl.[OH-]; barrier 280 ± 3 kJ/mol
From CC(=O)O.[N-]=[N+]=N
1. CC(O)(O)N=[N+]=[N-]; barrier 119 ± 2 kJ/mol
2. CC1(O)NN=NO1; barrier 141 ± 2 kJ/mol
3. CC1(O)N=NNO1; barrier 210 ± 2 kJ/mol
4. CC(=O)ONN=N; barrier 221 ± 2 kJ/mol
5. CC(=O)O[N+](=N)[NH-]; barrier 237 ± 2 kJ/mol
From CC(C)(C)/C=C/CO
1. C=CC(O)C(C)(C)C; barrier 279 ± 2 kJ/mol
2. CC(C)(C)CC1CO1; barrier 303 ± 1 kJ/mol
3. C=C=CC(C)(C)C.O; barrier 340 ± 1 kJ/mol
4. CC(C)(C)/C=C/C=O.[H][H]; barrier 396 ± 1 kJ/mol
From C#N.C=C(C)CC(=O)O
1. C/C(=C/C(=O)O)CC=N; barrier 134 ± 3 kJ/mol
2. C=C(CC=N)CC(=O)O; barrier 148 ± 3 kJ/mol
3. C=NC/C(C)=C\C(=O)O; barrier 183 ± 3 kJ/mol
4. C=NCC(=C)CC(=O)O; barrier 195 ± 3 kJ/mol
From C=CC(=C)OC.O=C(O)CCF
1. C=C(CCOC(=O)CCF)OC; barrier 165 ± 4 kJ/mol
2. COC1=CCOC(O)(CCF)C1; barrier 166 ± 4 kJ/mol
3. C=C(CCO/C(O)=C\CF)OC; barrier 207 ± 4 kJ/mol
4. C=C[C@](C)(OC)[C@@H](F)CC(=O)O; barrier 349 ± 9 kJ/mol
From CC(Cl)OC(C)(N)N
1. CC(=N)N.CC=O.Cl; barrier 219 ± 2 kJ/mol
2. CC(=N)OC(C)Cl.N; barrier 230 ± 2 kJ/mol
3. CC(N)(N)OCCCl; barrier 309 ± 3 kJ/mol
4. C=CCl.CC(N)(N)O; barrier 326 ± 2 kJ/mol
5. C.CC(Cl)OC(=N)N; barrier 364 ± 2 kJ/mol